Lowest calculated barriers found (gas phase, no zero-point energy; products apart; closed-shell steps only; machine-learned potential, ±0.7 kcal/mol)

**CN(C)/C=C/C=N\C(=O)O**
* C[N+](C)=C/C=C/NC(=O)[O-], ΔE 2.1 kcal/mol; barrier 30.0 kcal/mol  ([1,3] hydrogen shift)
* CN(C)C1CC=NC(=O)O1, ΔE 3.9 kcal/mol; barrier 41.6 kcal/mol
* CN(C)C=C=CN=C=O.O, ΔE 39.7 kcal/mol; barrier 60.1 kcal/mol  (loss of water)
* CN(C)CC1C=NC(=O)O1, ΔE 5.0 kcal/mol; barrier 79.4 kcal/mol
* CN(C)/C=C1/CN=C(O)O1, ΔE 16.6 kcal/mol; barrier 89.4 kcal/mol

---

**CC(C)(C)/N=C/C=C/C(F)F**
* CC(C)(C)NC=C=CC(F)F, ΔE 18.6 kcal/mol; barrier 67.8 kcal/mol  ([1,3] hydrogen shift)
* CC(C)(C)/N=C/C(F)/C=C/F, ΔE 11.1 kcal/mol; barrier 68.2 kcal/mol  ([1,3] shift of a group)
* CC(C)(C)/N=C/C=C=CF.F, ΔE 34.7 kcal/mol; barrier 80.0 kcal/mol  (loss of hydrogen fluoride)
* CC(C)(C)N=C=C/C=C\F.F, ΔE 22.8 kcal/mol; barrier 91.8 kcal/mol  (loss of hydrogen fluoride)

---

**C=C/C=N\C(F)F**
* C/C=C\N=C(F)F, ΔE -4.3 kcal/mol; barrier 38.6 kcal/mol  ([1,5] hydrogen shift)
* F/C=N/C=C\CF, ΔE 4.1 kcal/mol; barrier 46.1 kcal/mol  ([1,5] shift of a group)
* F/C=N\C=C/CF, ΔE 3.3 kcal/mol; barrier 50.5 kcal/mol  ([1,5] shift of a group)
* FC(F)N1C=CC1, ΔE 15.5 kcal/mol; barrier 54.8 kcal/mol  (ring closure (ring of 4))
* C=C=C/N=C/F.F, ΔE 29.9 kcal/mol; barrier 67.3 kcal/mol  (loss of hydrogen fluoride)
* C=C=C/N=C\F.F, ΔE 28.6 kcal/mol; barrier 67.8 kcal/mol  (loss of hydrogen fluoride)